Isomers by computed energy, kcal/mol (gas phase, electronic energies; best shapes found; from a machine-learned potential, ±0.5 kcal/mol)

isomer,energy
C=C(Cl)/N=C(\C)O,0.0
CC(=O)C1(Cl)CN1,12.9
CC1=NCC1(O)Cl,15.5
CC1(O)N=C1CCl,28.5
CC(O)(Cl)C1=NC1,30.5
C[C@@]1(O)N2C[C@]21Cl,39.5

---

isomer,energy
C[C@@H]1C[C@@H]2SS[C@@]1(Cl)S2,0.0
C[C@@H]1C=CS[C@]1(Cl)SS,8.2
C[C@@H]1C=CSS[C@@]1(S)Cl,9.6
C[C@@H]1[C@H](C=S)[C@]1(Cl)SS,31.4